Computed barriers and reaction energies (electronic energies, gas phase; machine-learned potential)

C[C@:1]1(C(S)=[S:2])C[CH2:3][C@@H:4]1O → C[C:1](C/[CH:3]=[CH:4]\O)=C(S)[SH:2] (rearrangement): broken C1–C4, C3–H5; formed S2–H5; activation energy 215 ± 9 kJ/mol; ΔE 28 ± 3 kJ/mol

C[C@:1]1(C(=S)S)CC[C@@H:2]1[OH:3] → C[CH:1](CC[CH:2]=[O:3])C(=S)S (rearrangement): broken C1–C2, O3–H4; formed C1–H4; activation energy 315 ± 3 kJ/mol; ΔE -45 ± 3 kJ/mol

C[C@]1(C(=S)S)C[CH2:1][C@@H:2]1[OH:3] → CC(C[CH3:1])(C(=S)S)[CH:2]=[O:3] (rearrangement): broken C1–C2, O3–H4; formed C1–H4; activation energy 332 ± 3 kJ/mol; ΔE -35 ± 3 kJ/mol